Calculated reactions (electronic energies, gas phase)

Start: COC(C)(F)C(C)=S

| product | barrier (kJ/mol) |
|---|---|
| C/C(F)=C(/C)S.C=O | 198 ± 2 |
| C=C(OC)C(C)=S.F | 209 ± 2 |
| C=C(S)C(C)(F)OC | 247 ± 2 |
| CO[C@@]1(F)C[C@@]1(C)S | 299 ± 9 |
| C=O.CC(=S)C(C)F | 304 ± 9 |
| C=C(F)C(C)=S.CO | 309 ± 2 |
| CC(=O)C(C)=S.CF | 324 ± 2 |